[3,3] sigmatropic shift: 6 computed examples (electronic energies, gas phase; ±0.7 kcal/mol)

reaction energy in kcal/mol
- C#CCO/C(Br)=C/C(C)=O → C=C=CC(C(C)=O)C(=O)Br: -31.4
- C=C=C(SC)C(C)(Br)NC#N → C=C(N=C=N)/C(SC)=C(/C)Br: -9.6
- C=C[C@@H](CC)[C@@H](C)N=O → C/C=N/OC/C=C\CC: -6.3
- C=CSC(Cl)(CN)N=C → NC/C(Cl)=N\CCC=S: -2.6
- C=N[C@@H](Br)[C@@](C)(C=N)CC → CC/C(C)=C/NC/N=C/Br: 5.3
- C=C=C1[C@@H](C)[C@H](Cl)[C@@H]1C=C → C[C@@H]1C#CCC/C=C/[C@H]1Cl: -3.1